COC(=O)OCC1CC1 with 9 partners: lowest calculated barriers found (electronic energies, gas phase; reactants and products apart; from a machine-learned potential)

| partner | products | barrier (eV) | reaction energy (eV) |
|---|---|---|---|
| formic acid | COC(O)(OC=O)OCC1CC1 | 0.75 ± 0.02 | 0.40 ± 0.02 |
| boron trifluoride | COC(=O)OB(F)F.FCC1CC1 | 1.34 ± 0.04 | 0.62 ± 0.04 |
| dimethylamine | CN(C)C(=O)OCC1CC1.CO | 1.65 ± 0.04 | -0.18 ± 0.04 |
| silane | COC(O[SiH3])OCC1CC1 | 1.77 ± 0.03 | -0.80 ± 0.03 |
| ethanol | CCOC(O)(OC)OCC1CC1 | 1.85 ± 0.02 | 0.21 ± 0.02 |
| ammonia | COC(N)=O.OCC1CC1 | 1.95 ± 0.03 | 0.01 ± 0.03 |
| imidazole | COC(O)(OCC1CC1)n1ccnc1 | 2.09 ± 0.04 | 0.33 ± 0.04 |
| 1,3-butadiene | COC1(OCC2CC2)CC=CCO1 | 2.17 ± 0.02 | -0.06 ± 0.02 |
| phosphaethene | C=POC(OC)OCC1CC1 | 2.19 ± 0.03 | -0.21 ± 0.03 |